Easiest reactions found, calculated (gas phase, electronic energies; reactants and products apart; closed-shell steps only)

Cn1ocnc1=S

| product | barrier (kcal/mol) | reaction energy (kcal/mol) | kind |
|---|---|---|---|
| CN1S/C1=N/C=O | 25 ± 1 | 9 ± 1 | [1,5] shift of a group |
| CSc1ncon1 | 59 ± 1 | -12 ± 1 | [1,3] shift of a group |
| C=NOCN=C=S | 81 ± 1 | 14 ± 1 |  |

---

C=CSC(CO)NC

| product | barrier (kcal/mol) | reaction energy (kcal/mol) | kind |
|---|---|---|---|
| C/N=C\CO.CC=S | 35 ± 1 | 22 ± 1 |  |
| C/N=C/CO.C=CS | 43 ± 1 | 17 ± 1 |  |
| CNC(CO)CC=S | 47 ± 1 | 0 ± 1 | [1,3] shift of a group |
| C=CSC(=C)NC.O | 77 ± 1 | 8 ± 1 | loss of water |
| CCC=S.N=CCO | 91 ± 2 | 10 ± 1 |  |
| C[C@H]1CN[C@@H](CO)S1 | 92 ± 1 | -23 ± 1 |  |

---

C1=CC2(C1)CCO2

| product | barrier (kcal/mol) | reaction energy (kcal/mol) | kind |
|---|---|---|---|
| C=C/C=C1\CCO1 | 29 ± 1 | -14 ± 1 | ring opening |
| C=C1C=CC1.C=O | 60 ± 2 | 12 ± 1 | retro-[2+2] cycloaddition |
| C=C.O=C1C=CC1 | 62 ± 1 | 1 ± 1 | retro-[2+2] cycloaddition |
| CCOC1=CC=C1 | 76 ± 2 | 29 ± 1 |  |

---

CBO[Si](N)(CC)C(C)(C)Cl

| product | barrier (kcal/mol) | reaction energy (kcal/mol) | kind |
|---|---|---|---|
| CBO[Si](N)(Cl)C(C)(C)CC | 48 ± 1 | -29 ± 1 |  |
| C=C(C)[Si](N)(CC)OBC.Cl | 49 ± 1 | 21 ± 1 | loss of hydrogen chloride |
| CC[Si](N)(OB(C)Cl)C(C)C | 51 ± 1 | -34 ± 1 |  |
| CBO[Si]([NH3+])([CH-]C)C(C)(C)Cl | 72 ± 1 | 57 ± 1 | [1,3] hydrogen shift |
| CBO[Si](=N)C(C)(C)Cl.CC | 81 ± 1 | 54 ± 1 | loss of ethane |
| CBO[Si](=N)CC.CC(C)Cl | 84 ± 1 | 52 ± 1 |  |
| CBO/[Si](N)=C/C.CC(C)Cl | 93 ± 1 | 60 ± 1 |  |

---

BC(=S)Cl.FN1CCCC1

| product | barrier (kcal/mol) | reaction energy (kcal/mol) | kind |
|---|---|---|---|
| C1=NCCC1.FBC(=S)Cl.[H][H] | 0 ± 1 | -61 ± 1 | loss of hydrogen |
| CCCC=N.FBC(=S)Cl | 69 ± 1 | -83 ± 1 |  |

---

COCO[C@H](CBr)[C@@H](C)S

| product | barrier (kcal/mol) | reaction energy (kcal/mol) | kind |
|---|---|---|---|
| COCO[C@](C)(Br)[C@@H](C)S | 56 ± 1 | -5 ± 1 |  |
| CC(S)C(=O)CBr.COC | 74 ± 1 | 8 ± 1 |  |
| CC(S)/C=C/Br.COCO | 75 ± 1 | 17 ± 1 |  |

---

C=C(C)C(=C=S)C(C)(S)Cl

| product | barrier (kcal/mol) | reaction energy (kcal/mol) | kind |
|---|---|---|---|
| C=C(C)C(=C=S)C(C)=S.Cl | 29 ± 1 | 8 ± 1 | loss of hydrogen chloride |
| CC(C)=C1C(=S)SC1(C)Cl | 44 ± 1 | -23 ± 1 |  |
| CC(=S)Cl.CC(C)=C=C=S | 46 ± 1 | 23 ± 1 |  |
| C[C@H]1CS[C@](C)(Cl)C1=C=S | 61 ± 2 | -20 ± 1 |  |

---

CO[C@H](/C=C(\C)O)[C@H](C)O

| product | barrier (kcal/mol) | reaction energy (kcal/mol) | kind |
|---|---|---|---|
| CO[C@H](CC(C)=O)[C@H](C)O | 57 ± 1 | -12 ± 1 | [1,3] hydrogen shift |
| C=CO.CO/C=C/C(C)O | 70 ± 1 | 25 ± 1 |  |
| C=C=C[C@@H](OC)[C@H](C)O.O | 87 ± 1 | 28 ± 1 | loss of water |
| C.COC(C=O)/C=C(\C)O | 91 ± 1 | 14 ± 1 | loss of methane |
| CC=O.COC/C=C(\C)O | 91 ± 1 | 16 ± 1 | loss of acetaldehyde |

---

CC/C(C#CN)=C/N

| product | barrier (kcal/mol) | reaction energy (kcal/mol) | kind |
|---|---|---|---|
| CCC(=C=CN)C=N | 40 ± 1 | -1 ± 1 | [1,5] hydrogen shift |
| CCC(=C=C[NH-])C=[NH2+] | 70 ± 1 | 32 ± 1 | [1,2] hydrogen shift |
| CCC(=C=C=N)CN | 76 ± 1 | 9 ± 1 | [1,5] hydrogen shift |

---

CC(C)=C(N)C(N)=S

| product | barrier (kcal/mol) | reaction energy (kcal/mol) | kind |
|---|---|---|---|
| CC(C)C(=[NH2+])C(=N)[S-] | 39 ± 1 | 13 ± 1 | [1,4] hydrogen shift |

---

CC1=C(C)C(C)C[SiH2]C1

| product | barrier (kcal/mol) | reaction energy (kcal/mol) | kind |
|---|---|---|---|
| C.CC1=CC[SiH2]C=C1C | 75 ± 1 | 16 ± 1 | loss of methane |
| C=C(C)C(=C)C(C)C[SiH3] | 81 ± 1 | 26 ± 1 |  |
| C/C=C(C)/C(C)=C\[SiH2]C | 92 ± 2 | 12 ± 1 |  |

---

CC(=N)C(C)N=C1COC1

| product | barrier (kcal/mol) | reaction energy (kcal/mol) | kind |
|---|---|---|---|
| C=C=NC(C)C(C)=N.C=O | 56 ± 2 | 15 ± 1 | retro-[2+2] cycloaddition |
| CC1=C(C)NC2(COC2)N1 | 60 ± 1 | -7 ± 1 |  |
| C/C(N)=C(/C)N=C1COC1 | 67 ± 1 | 2 ± 1 | [1,3] hydrogen shift |